Calculated relative energies of isomers, kcal/mol (gas phase, electronic energies; best shapes found; ±0.6 kcal/mol)

CN1CCN=C(N[SiH2]S)C1 < CN1CCN(S)C2(C1)N[SiH2]2 < CN1CC[NH+]([S-])C2(C1)N[SiH2]2 < CN(C)CCN(S)C1=N[SiH2]1 < CN(CCNS)CC1=N[SiH2]1
0.0, 68.8, 75.9, 79.3, 84.2

---

C=C(C=O)CS < O=C/C=C/CS < OC1(CS)C=C1 < OC1C=C1CS
0.0, 0.6, 41.0, 41.3

---

CCOC/C=N/C < CCO/C=C/NC < C/C=[O+]/[CH-]CNC
0.0, 3.5, 51.9

---

CC(C)/C(N)=C/CC=O < C=C(O)/C=C(/N)C(C)C < CC(C)[C@@H](N)[C@@H]1CC1=O < CC(C)C(N)C1=C(O)C1
0.0, 6.6, 26.6, 47.2